Calculated start, saddle point and product (electronic energies, gas phase; ±0.015 eV)

CC[CH-]C#N → [CH2-]CCC#N ([1,3] hydrogen shift)

11
reactant, positions in Å
C -0.175 0.817 -0.739
C -1.248 1.696 -0.758
N -2.151 2.459 -0.739
C -0.282 -0.482 0.008
C 0.994 -0.848 0.769
H 0.480 0.845 -1.604
H -1.108 -0.408 0.721
H -0.530 -1.344 -0.641
H 0.916 -1.819 1.274
H 1.839 -0.895 0.079
H 1.221 -0.080 1.508

11
transition state, 2.07 eV above the reactant
C -0.032 0.781 -0.472
C -1.120 1.702 -0.528
N -1.988 2.483 -0.479
C -0.305 -0.670 -0.049
C 0.971 -0.927 0.765
H 0.613 0.858 -1.348
H -1.169 -0.672 0.619
H -0.528 -1.348 -0.884
H 0.889 -1.689 1.550
H 1.813 -1.182 0.107
H 0.814 0.606 0.596

11
product, +1.13 eV relative to the reactant
C 0.077 0.887 -0.230
C -1.109 1.622 -0.686
N -2.061 2.194 -1.020
C -0.210 -0.569 0.190
C 1.068 -1.244 0.635
H 0.813 0.886 -1.034
H -0.928 -0.536 1.015
H -0.751 -1.026 -0.664
H 0.867 -2.104 1.283
H 1.665 -1.580 -0.223
H 0.527 1.410 0.613

Bond lengths, start to saddle to product (Å; atoms in order): C5-H11 1.09, 1.55, 2.71; C1-H11 2.79, 1.37, 1.09